Calculated reactions (gas phase, electronic energies; relative to separate molecules; ±0.8 kcal/mol)

C=[N+](C)[O-:3].CC(=O)[CH:1](C)[Br:2]>>C=[N+](C)[O:3][CH:1](C)C(C)=O.[Br-:2]
broken C1–Br2; formed C1–O3
barrier 25.6 kcal/mol

CC(Br)[C:1](C)=[O:2].[O-][N+](=[CH2:3])[CH3:4]>>C[C@H](Br)[C@:1](C)([OH:2])[CH2:3][N+]([O-])=[CH2:4]
broken C4–H5; formed C1–C3, O2–H5
barrier 28.1 kcal/mol

CC([CH:1](C)Br)=[O:2].C[N+](=[CH2:3])[O-:4]>>C/C(=[C:1](/C)Br)[O:2][CH2:3]N(C)[OH:4]
broken C1–H5; formed O2–C3, H5–O4
barrier 31.7 kcal/mol

CC(=O)[CH:1](C)[Br:2].C[N+](=[CH2:3])[O-:4]>>CC(=O)[CH:1](C)[O:4]N(C)[CH2:3][Br:2]
broken C1–Br2; formed C1–O4, Br2–C3
barrier 43.4 kcal/mol

CO[c:1]1ccc(C(C)Br)c[cH:2]1.C[N+](=[CH2:3])[O-:4]>>CO[C@@:1]12C=CC([C@@H](C)Br)=C[C@@H:2]1[O:4]N(C)[CH2:3]2
formed C1–C3, C2–O4
barrier 28.4 kcal/mol

COC(=O)C[CH2:1][Br:2].C[N+](=[CH2:3])[O-:4]>>COC(=O)C[CH2:1][O:4]N(C)[CH2:3][Br:2]
broken C1–Br2; formed C1–O4, Br2–C3
barrier 44.7 kcal/mol

C=[N+]([CH3:3])[O-:4].C[O:2][C:1](=O)CCBr>>C=[N+]([CH2-:3])[O:4][C:1](=O)CCBr.C[OH:2]
broken C1–O2, C3–H5; formed C1–O4, O2–H5
barrier 63.4 kcal/mol

C[N+](=[CH2:3])[O-:4].O=C(CCBr)[O:1][CH3:2]>>CN([CH2:3][O:1]C(=O)CCBr)[O:4][CH3:2]
broken O1–C2; formed O1–C3, C2–O4
barrier 71.7 kcal/mol